Isomers by computed energy, kcal/mol (electronic energies, gas phase; best shapes found; ±0.5 kcal/mol)

C=CC1NC(=N)SC1(C)C < C=CC(N)C(C)(C)SC#N < C=C[C@H](N)[C@]1(C)CC(=N)S1
0, 14, 18

---

CC1=C(CCl)SCCN1 < CC/N=C(/C)C(=S)CCl < C/C(=C\CCl)NCC=S < C=N/C(C)=C(/CCl)SC < CC(=C=CCl)NCCS
0, 18, 21, 22, 35

---

CNCO[SiH2]CN < CN([SiH3])COCN < CNCOC(N)[SiH3] < CNCOC([NH3+])[SiH2-]
0, 20, 37, 80

---

NC(=O)CC(=O)O < N/C(O)=C\C(=O)O < N=C(O)CC(=O)O < O=C1CC(O)(O)N1 < N=C1CC(O)(O)O1 < OC1=NC(O)(O)C1
0, 10, 13, 30, 40, 43